Lowest calculated barriers found (gas phase, no zero-point energy; reactants and products apart; closed-shell steps only)

From C=C(C)C(C)(OC)C(C)C
→ C=O.CC(C)=C(C)C(C)C: energy change 11.7 ± 0.4 kcal/mol, Ea = 48.0 ± 0.4 kcal/mol
→ C=C(C)C(=C)C(C)C.CO: energy change 18.1 ± 0.4 kcal/mol, Ea = 66.2 ± 0.4 kcal/mol
→ C=C(OC)C(C)C.C=CC: energy change 20.2 ± 0.4 kcal/mol, Ea = 104.7 ± 0.4 kcal/mol
→ C=C(C)C(C)C(C)(C)OC: energy change 0.7 ± 0.4 kcal/mol, Ea = 126.3 ± 0.5 kcal/mol
→ C=C(C)C(OC)C(C)(C)C: energy change 0.1 ± 0.4 kcal/mol, Ea = 128.7 ± 0.4 kcal/mol

* * *

From C=C/C=C/OC.COc1ccccn1
→ C=C[C@@H]1[C@@H]2C=C[C@@](OC)(N=C2)[C@H]1OC: energy change 9.6 ± 1.0 kcal/mol, Ea = 41.7 ± 1.0 kcal/mol
→ C/C=C/C(OC)c1ccnc(OC)c1: energy change -20.4 ± 1.0 kcal/mol, Ea = 73.7 ± 1.0 kcal/mol

* * *

From C[C@@](O)(O[C@H](N)O)C(N)N
→ CC(=O)C(N)N.NC=O.O: energy change 8.7 ± 0.7 kcal/mol, Ea = 32.7 ± 0.7 kcal/mol
→ CC(O)(O)C(N)N.N=CO: energy change 6.2 ± 0.7 kcal/mol, Ea = 46.4 ± 0.7 kcal/mol
→ CC(O)(OC=N)C(N)N.O: energy change 9.0 ± 0.7 kcal/mol, Ea = 47.7 ± 0.7 kcal/mol
→ CC(=O)C(N)N.NC(O)O: energy change 10.9 ± 0.7 kcal/mol, Ea = 48.0 ± 0.7 kcal/mol

* * *

From C#CC(C=C)C=C=S
→ C#C/C(C=C)=C\C=S: energy change -15.5 ± 0.6 kcal/mol, Ea = 55.1 ± 0.6 kcal/mol
→ C=CC1(C=C=S)C=C1: energy change 15.5 ± 0.6 kcal/mol, Ea = 66.0 ± 0.6 kcal/mol
→ C#C.C#C/C=C/C=S: energy change 29.1 ± 0.6 kcal/mol, Ea = 71.9 ± 0.6 kcal/mol